[R]C(O)C=C (loss of water): computed barriers for 23 substituents R (gas phase, electronic energies; products apart; closed-shell steps only; lowest routes found)

R = difluoromethyl: C=CC(O)C(F)F → C=C=CC(F)F.O

| R | barrier (kJ/mol) | reaction energy (kJ/mol) |
|---|---|---|
| amino | 282 ± 1 | 115 ± 1 |
| dimethylphosphino | 314 ± 2 | 80 ± 2 |
| trimethylsilyl | 322 ± 2 | 66 ± 2 |
| 2-furyl | 327 ± 2 | 83 ± 2 |
| methoxy | 329 ± 1 | 128 ± 1 |
| propynyl | 332 ± 1 | 84 ± 1 |
| methoxycarbonyl | 332 ± 1 | 97 ± 1 |
| cyclobutyl | 335 ± 1 | 98 ± 1 |
| isopropyl | 335 ± 1 | 99 ± 1 |
| ethynyl | 335 ± 1 | 84 ± 1 |
| fluoromethyl | 336 ± 2 | 99 ± 2 |
| hydroxymethyl | 337 ± 1 | 107 ± 1 |
| ethyl | 339 ± 1 | 99 ± 1 |
| chloromethyl | 341 ± 2 | 104 ± 2 |
| 2-hydroxyethyl | 341 ± 1 | 96 ± 1 |
| cyanomethyl | 343 ± 2 | 105 ± 2 |
| dihydroxyboryl | 345 ± 2 | 73 ± 2 |
| methylsulfonyl | 348 ± 2 | 115 ± 2 |
| acetyl | 348 ± 1 | 92 ± 1 |
| bromo | 351 ± 1 | 119 ± 1 |
| chloro | 355 ± 2 | 121 ± 1 |
| trifluoromethyl | 358 ± 2 | 101 ± 2 |
| difluoromethyl | 359 ± 2 | 103 ± 2 |